Computed reactions, easiest found (electronic energies, gas phase; reactants and products apart; closed-shell steps only; from a machine-learned potential)

reaction, barrier, reaction energy (kJ/mol)
C/C(=C/O)C(C)S -> C/C=C(\C)C=O.S | 133 ± 2 | +35 ± 2
C/C(=C/O)C(C)S -> C[C@H]1S[C@@]1(C)CO | 258 ± 2 | -6 ± 2
C/C(=C/O)C(C)S -> C=C/C(C)=C\O.S | 267 ± 9 | +81 ± 2
C/C(=C/O)C(C)S -> C.C/C(C=O)=C\S | 268 ± 2 | +30 ± 2
C/C(=C/O)C(C)S -> C[C@H](S)[C@H](C)C=O | 293 ± 2 | -22 ± 2
CCC1(C)CCC=CO1 -> C=C(C)CC.C=CC=O | 222 ± 2 | +128 ± 2
CCC1(C)CCC=CO1 -> C=C(CC)CCCC=O | 240 ± 2 | +38 ± 2
CCC1(C)CCC=CO1 -> CC/C(C)=C\CCC=O | 303 ± 2 | +35 ± 2
CCC1(C)CCC=CO1 -> CC/C(C)=C/CCC=O | 303 ± 2 | +35 ± 2
CCC1(C)CCC=CO1 -> C#CCCC(C)(O)CC | 448 ± 2 | +119 ± 2
CC1=NCC=C1.NOC(=S)Br -> C[C@]1(S[C@H](Br)ON)C=CC=N1 | 130 ± 3 | -35 ± 3
CC1=NCC=C1.NOC(=S)Br -> C=C1C=CCN1SC(Br)ON | 180 ± 3 | +8 ± 3
CCC1=C(C=O)SNC(C)O1 -> CC1NS/C(=C/O)C2(CC2)O1 | 306 ± 3 | +100 ± 3
CCC1=C(C=O)SNC(C)O1 -> C=CO/C(CC)=C(/C=O)SN | 334 ± 3 | +117 ± 3
CC/C=C(/C)CN -> C=C(C)/C=C/C.N | 250 ± 2 | +34 ± 2
CC/C=C(/C)CN -> C.C=C/C(C)=C\N | 338 ± 9 | +48 ± 2
C=C[C@H](S)[C@@H]1C[C@@]1(O)S -> C=C[C@H](S)[C@@H]1CC1=S.O | 195 ± 3 | +86 ± 3
C=C[C@H](S)[C@@H]1C[C@@]1(O)S -> C[C@H]1S[C@@H]1[C@@H]1C[C@@]1(O)S | 221 ± 3 | -28 ± 3
C=C[C@H](S)[C@@H]1C[C@@]1(O)S -> C=CC(S)CCC(O)=S | 225 ± 3 | -98 ± 3
C=C[C@H](S)[C@@H]1C[C@@]1(O)S -> C=C[C@H](S)[C@@H]1CC1=O.S | 242 ± 3 | +106 ± 3
C=C[C@H](S)[C@@H]1C[C@@]1(O)S -> C=C[C@H](S)[C@H](C)C(=O)S | 246 ± 9 | -107 ± 3
C=C[C@H](S)[C@@H]1C[C@@]1(O)S -> C[C@@H]1O[C@@]2(S)C[C@H]2[C@H]1S | 246 ± 3 | -38 ± 3
C=C[C@H](S)[C@@H]1C[C@@]1(O)S -> S[C@H]1CCO[C@@]2(S)C[C@@H]12 | 283 ± 3 | -43 ± 3
C/N=C(/O)CC(=O)ON -> CNC(=O)CC(=O)ON | 143 ± 3 | -67 ± 3
C=C(N)B(S)C(C)F -> CC(=[NH2+])B([S-])C(C)F | 110 ± 2 | +5 ± 2
C=C(N)B(S)C(C)F -> C[C@H](F)B1S[C@]1(C)N | 133 ± 3 | +34 ± 2
C=C(N)B(S)C(C)F -> C=C(N)BS.C=CF | 215 ± 2 | +132 ± 2
C=C(N)B(S)C(C)F -> C=CB(S)C(=C)N.F | 233 ± 2 | +48 ± 2
C=C(N)B(S)C(C)F -> C=CN.CC(F)B=S | 248 ± 2 | +84 ± 2
C=C(N)B(S)C(C)F -> CC(=N)B(S)C(C)F | 267 ± 2 | -3 ± 2
C=CC/C(F)=N/C(C)CC -> CC/C(C)=N\[C@]1(F)C[C@H]1C | 275 ± 3 | +49 ± 3
C=CC/C(F)=N/C(C)CC -> CC/C(C)=N/[C@]1(F)C[C@H]1C | 276 ± 3 | +49 ± 3
C=CC/C(F)=N/C(C)CC -> C#C.CCC(C)/N=C(/C)F | 529 ± 3 | +151 ± 3
CCCC(=O)/C(F)=C\O -> CCC/C(O)=C(\F)C=O | 23 ± 3 | +5 ± 3
NC1(F)SCC12CC2 -> N=C(F)C1(CS)CC1 | 138 ± 2 | -33 ± 2
NC1(F)SCC12CC2 -> F.N=C1SCC12CC2 | 151 ± 2 | +25 ± 2
NC1(F)SCC12CC2 -> N/C(F)=C1\CCSC1 | 242 ± 9 | -76 ± 2
OC[SiH2]/N=C\Cl -> C1=N[SiH2]CO1.Cl | 106 ± 2 | -5 ± 2
OC[SiH2]/N=C\Cl -> Cl.[C-]#[N+][SiH2]CO | 137 ± 2 | +46 ± 2
OC[SiH2]/N=C\Cl -> C#N.OC[SiH2]Cl | 140 ± 2 | -29 ± 2
OC[SiH2]/N=C\Cl -> ClC1N[SiH2]CO1 | 248 ± 2 | -45 ± 2
OC[SiH2]/N=C\Cl -> C=O.[SiH2]=NCCl | 250 ± 2 | +205 ± 2